Lowest calculated barriers found (gas phase, no zero-point energy; closed-shell steps only; machine-learned potential)

From NC(Cc1cccs1)c1ccc(Cl)cc1
→ NC1=C2C=CC(Cl)=C[C@@H]2[C@@H]2C=CS[C@@H]2C1: activation energy 4.94 ± 0.10 eV; energy change 1.03 ± 0.05 eV